Calculated reactions, lowest barriers found (electronic energies, gas phase; reactants and products apart; closed-shell steps only; machine-learned potential)

Start: C=C(C)C(C)/N=C/CC
* CC=C(C)C.CCC#N, barrier 45.5 ± 0.6 kcal/mol; energy change -1.3 ± 0.6 kcal/mol
* C/C=C\N1C(C)C1(C)C, barrier 55.3 ± 0.6 kcal/mol; energy change 12.4 ± 0.6 kcal/mol
* C#CC.C/C=N\CCC, barrier 73.6 ± 0.6 kcal/mol; energy change 40.4 ± 0.6 kcal/mol
* C/C=C\N=C/C.C=CC, barrier 94.2 ± 0.7 kcal/mol; energy change 25.4 ± 0.6 kcal/mol

Start: C/N=N/CCN.C=N/C(C)=C/Br
* CC1=NCN(CCN)N(C)C1Br, barrier 20.4 ± 0.9 kcal/mol; energy change -30.6 ± 0.8 kcal/mol

Start: C[C@@H](O)[C@H](S)ON
* CC(O)C=S.NO, barrier 39.0 ± 0.5 kcal/mol; energy change 16.4 ± 0.5 kcal/mol
* CC(O)C(=O)S.N, barrier 50.0 ± 2.1 kcal/mol; energy change -40.7 ± 0.5 kcal/mol
* C/C(O)=C\ON.S, barrier 58.7 ± 0.5 kcal/mol; energy change 22.0 ± 0.5 kcal/mol
* CC(O)[C-](S)O[NH3+], barrier 66.2 ± 0.5 kcal/mol; energy change 65.2 ± 0.5 kcal/mol
* C/C=C(/S)ON.O, barrier 74.1 ± 0.5 kcal/mol; energy change 14.5 ± 0.5 kcal/mol
* C=CC(S)ON.O, barrier 74.7 ± 0.5 kcal/mol; energy change 16.9 ± 0.5 kcal/mol

Start: CCC/C(C)=C(/C)SCO
* C=O.CCCC(C)C(C)=S, barrier 37.1 ± 0.7 kcal/mol; energy change 16.2 ± 0.7 kcal/mol
* C=O.CCC/C(C)=C(/C)S, barrier 52.2 ± 0.7 kcal/mol; energy change 18.5 ± 0.7 kcal/mol
* CC/C=C(\C)C(C)=S.CO, barrier 58.3 ± 2.1 kcal/mol; energy change 18.4 ± 0.7 kcal/mol
* C=C.C=C(C)C(C)SCO, barrier 64.4 ± 0.7 kcal/mol; energy change 27.6 ± 0.7 kcal/mol
* C=S.CCC/C(C)=C(/C)O, barrier 71.3 ± 0.7 kcal/mol; energy change 23.2 ± 0.7 kcal/mol
* CCC/C(C)=C(/C)CSO, barrier 87.8 ± 0.7 kcal/mol; energy change 8.3 ± 0.7 kcal/mol
* CC(SCO)C1(C)CCC1, barrier 102.2 ± 0.7 kcal/mol; energy change 5.1 ± 0.7 kcal/mol

Start: O=C/C(=C/O)C1=NN1
* O=C/C(=C/[O-])C1=N[NH2+]1, barrier 13.3 ± 0.6 kcal/mol; energy change 0.8 ± 0.6 kcal/mol
* O=CC(C=O)=C1NN1, barrier 18.6 ± 0.6 kcal/mol; energy change -2.6 ± 0.6 kcal/mol

Start: CCC1(C)C(=O)OCN=C1Br
* C=N/C(Br)=C(/C)CC.O=C=O, barrier 51.2 ± 0.8 kcal/mol; energy change 2.5 ± 0.8 kcal/mol
* C=C.CC1=C(O)OCN=C1Br, barrier 62.6 ± 0.8 kcal/mol; energy change 40.2 ± 0.8 kcal/mol
* CC.Cc1c(Br)ncoc1=O, barrier 68.3 ± 0.8 kcal/mol; energy change 9.5 ± 0.8 kcal/mol
* C.CCc1c(Br)ncoc1=O, barrier 69.8 ± 0.8 kcal/mol; energy change 6.9 ± 0.8 kcal/mol
* CCC(C)(C=O)/C(Br)=N\C=O, barrier 71.7 ± 0.8 kcal/mol; energy change 21.1 ± 0.8 kcal/mol
* CCC(C)(Br)C1=NCOC1=O, barrier 79.2 ± 0.8 kcal/mol; energy change -5.1 ± 0.8 kcal/mol

Start: C/C(BN)=C\O.OCCC1CN1
* C[C@@H](BN)[C@@H](O)OCC[C@H]1CN1, barrier 52.2 ± 0.8 kcal/mol; energy change -11.4 ± 0.8 kcal/mol

Start: C#CC1CC1.CON=C1C=C1
* C=C=C1CC1.CON=C1C=C1, barrier 63.7 ± 0.8 kcal/mol; energy change 9.1 ± 0.8 kcal/mol
* C#CC1(C2C/C2=N/OC)CC1, barrier 69.7 ± 0.8 kcal/mol; energy change -43.5 ± 0.8 kcal/mol

Start: CP1OC1CC(=S)CN
* C/[P+]([O-])=C/CC(=S)CN, barrier 41.9 ± 2.1 kcal/mol; energy change -13.1 ± 0.6 kcal/mol
* CP(=[OH+])=C/C=C(\[S-])CN, barrier 53.1 ± 0.7 kcal/mol; energy change -17.0 ± 0.6 kcal/mol
* CP(=[OH+])=C/C=C(/[S-])CN, barrier 54.8 ± 0.6 kcal/mol; energy change -18.0 ± 0.6 kcal/mol
* CP1OC1C/C(S)=C\N, barrier 56.8 ± 0.6 kcal/mol; energy change -5.3 ± 0.6 kcal/mol
* C=PC(O)CC(=S)CN, barrier 56.9 ± 0.6 kcal/mol; energy change 10.7 ± 0.6 kcal/mol
* CPC(=O)CC(=S)CN, barrier 62.8 ± 2.1 kcal/mol; energy change -5.1 ± 0.6 kcal/mol

Start: CN(C)C1=CCCCN1C
* C=C.C=C/C(=N/C)N(C)C, barrier 62.3 ± 0.7 kcal/mol; energy change 40.0 ± 0.7 kcal/mol
* CN(C)[C@@]12CC[C@@H]1CN2C, barrier 81.1 ± 0.7 kcal/mol; energy change 30.1 ± 0.7 kcal/mol

Start: CO[C@@]1(N(N)SC)C[C@@H]1C
* CO/C(=N\SC)C(C)CN, barrier 64.1 ± 2.1 kcal/mol; energy change -39.7 ± 0.7 kcal/mol
* C=CC(C)(OC)N(N)SC, barrier 77.8 ± 0.7 kcal/mol; energy change -4.7 ± 0.7 kcal/mol

Start: CCC1(F)CCS1
* C/C=C1/CCS1.F, barrier 53.1 ± 0.5 kcal/mol; energy change 14.8 ± 0.5 kcal/mol
* CCC1=CCS1.F, barrier 53.4 ± 0.5 kcal/mol; energy change 16.8 ± 0.5 kcal/mol
* C/C=C1\CCS1.F, barrier 53.9 ± 0.5 kcal/mol; energy change 15.6 ± 0.5 kcal/mol
* C=C(F)CC.C=S, barrier 57.7 ± 2.1 kcal/mol; energy change 32.0 ± 0.5 kcal/mol
* C=C.CCC(F)=S, barrier 71.5 ± 0.5 kcal/mol; energy change 23.7 ± 0.5 kcal/mol